Easiest reactions found, calculated (gas phase, no zero-point energy; reactants and products apart; closed-shell steps only; from a machine-learned potential)

{"reactant": "COC(N)C#N.NCC(N)=C=S", "reactions_kj_mol": [{"product": "COC(N)C(=N)C(=S)C(=N)CN", "barrier": 132, "reaction_energy": -70, "error": 4, "type": "addition"}, {"product": "COC(N)/C=N/C(=S)/C(N)=C/N", "barrier": 185, "reaction_energy": -137, "error": 4, "type": "addition"}]}
{"reactant": "NCC(N)(O)F.OCN1[C@H]2O[C@H]21", "reactions_kj_mol": [{"product": "N.NCC(=O)F.OCN1[C@H]2O[C@H]21", "barrier": 111, "reaction_energy": 29, "error": 4, "type": "loss of ammonia"}]}
{"reactant": "CC/N=C(\\N)F.O=C(F)CO", "reactions_kj_mol": [{"product": "CCNC(N)(F)OCC(=O)F", "barrier": 128, "reaction_energy": -49, "error": 3, "type": "addition"}, {"product": "CCN(C(=N)F)C(O)(F)CO", "barrier": 166, "reaction_energy": -35, "error": 3, "type": "addition"}]}
{"reactant": "CNC(C)(F)C(C)(C)O", "reactions_kj_mol": [{"product": "C/N=C(\\C)C(C)(C)O.F", "barrier": 168, "reaction_energy": 53, "error": 3, "type": "loss of hydrogen fluoride"}, {"product": "C/N=C(/C)C(C)(C)O.F", "barrier": 197, "reaction_energy": 90, "error": 3, "type": "loss of hydrogen fluoride"}, {"product": "CC(C)=O.C[C]NC.F", "barrier": 204, "reaction_energy": 255, "error": 3}, {"product": "C=C(C)C(C)(F)NC.O", "barrier": 331, "reaction_energy": 73, "error": 3, "type": "loss of water"}, {"product": "C.C/N=C(\\F)C(C)(C)O", "barrier": 399, "reaction_energy": 59, "error": 9, "type": "loss of methane"}, {"product": "CC(C)=O.CNC(C)F", "barrier": 407, "reaction_energy": 54, "error": 3, "type": "loss of acetone"}, {"product": "C/N=C(\\C)F.CC(C)O", "barrier": 445, "reaction_energy": 91, "error": 3}, {"product": "C.C/N=C(/F)C(C)(C)O", "barrier": 478, "reaction_energy": 93, "error": 3, "type": "loss of methane"}]}
{"reactant": "CSC1OCCO1", "reactions_kj_mol": [{"product": "CC=O.CSC=O", "barrier": 289, "reaction_energy": -5, "error": 2, "type": "loss of acetaldehyde"}, {"product": "CC1OCCOS1", "barrier": 318, "reaction_energy": 59, "error": 2}, {"product": "CSCCOC=O", "barrier": 322, "reaction_energy": -70, "error": 9}, {"product": "C=[S+][CH-]OCCO", "barrier": 322, "reaction_energy": 207, "error": 3}, {"product": "COCCOC=S", "barrier": 328, "reaction_energy": 40, "error": 2}, {"product": "C=COC(O)SC", "barrier": 348, "reaction_energy": 29, "error": 2}]}
{"reactant": "C=CC[C@H](/N=C/C)[C@](C)(F)Br", "reactions_kj_mol": [{"product": "C=CCC(/N=C/C)=C(\\C)Br.F", "barrier": 290, "reaction_energy": 62, "error": 3, "type": "loss of hydrogen fluoride"}, {"product": "C=CC[C@H](NC=C)[C@](C)(F)Br", "barrier": 301, "reaction_energy": 26, "error": 3, "type": "[1,3] hydrogen shift"}, {"product": "C=C(F)Br.C=CC/C=N\\CC", "barrier": 311, "reaction_energy": 165, "error": 3}, {"product": "C=CN1CCC[C@H]1[C@](C)(F)Br", "barrier": 312, "reaction_energy": -33, "error": 9}]}
{"reactant": "C[C@@H]1[C@H]2CC[C@@H]1C2=N", "reactions_kj_mol": [{"product": "C/C=C/CCC=C=N", "barrier": 187, "reaction_energy": 52, "error": 2}, {"product": "C=CC1CCC=C1N", "barrier": 189, "reaction_energy": -46, "error": 3}, {"product": "C[C@H]1[C@H]2[C]N[C@@H]1CC2", "barrier": 229, "reaction_energy": 62, "error": 9, "type": "[1,2] shift of a group"}, {"product": "C[C@H]1CCC[C@H]1C#N", "barrier": 328, "reaction_energy": -129, "error": 2}]}
{"reactant": "O=C(Cl)C1CNOC1", "reactions_kj_mol": [{"product": "C=CC(=O)Cl.C=[NH+][O-]", "barrier": 152, "reaction_energy": 133, "error": 2, "type": "retro-[3+2] cycloaddition"}, {"product": "Cl.O=C=C1CNOC1", "barrier": 195, "reaction_energy": 132, "error": 2, "type": "loss of hydrogen chloride"}, {"product": "C=C(CNO)C(=O)Cl", "barrier": 297, "reaction_energy": 32, "error": 2}, {"product": "O/C(Cl)=C1/CNOC1", "barrier": 323, "reaction_energy": 77, "error": 2, "type": "[1,3] hydrogen shift"}]}
{"reactant": "C=C(C)CC(C)(C)N(C)C", "reactions_kj_mol": [{"product": "C=C(C)C.C=C(C)N(C)C", "barrier": 251, "reaction_energy": 64, "error": 3}, {"product": "C=C(C)C=C(C)C.CNC", "barrier": 267, "reaction_energy": 63, "error": 3, "type": "loss of dimethylamine"}, {"product": "C=C(C)CC(=C)C.CNC", "barrier": 290, "reaction_energy": 69, "error": 3, "type": "loss of dimethylamine"}, {"product": "C.C=C(C)CC(=C)N(C)C", "barrier": 382, "reaction_energy": 58, "error": 3, "type": "loss of methane"}, {"product": "C.C=C(C)/C=C(\\C)N(C)C", "barrier": 389, "reaction_energy": 57, "error": 3, "type": "loss of methane"}]}
{"reactant": "[SiH3][C@H]1CC[C@]1(Cl)Br", "reactions_kj_mol": [{"product": "BrC1=CCC1.[SiH3]Cl", "barrier": 195, "reaction_energy": -12, "error": 2}, {"product": "Br.[SiH3]C1=C(Cl)CC1", "barrier": 201, "reaction_energy": 79, "error": 2, "type": "loss of hydrogen bromide"}, {"product": "Br.[SiH3]C1CC=C1Cl", "barrier": 205, "reaction_energy": 89, "error": 2, "type": "loss of hydrogen bromide"}, {"product": "[SiH3]C(Br)C1(Cl)CC1", "barrier": 244, "reaction_energy": 12, "error": 2}, {"product": "[SiH3][C@H]1C[C@]1(Cl)CBr", "barrier": 265, "reaction_energy": 5, "error": 2}, {"product": "ClC1(Br)CCC[SiH2]1", "barrier": 374, "reaction_energy": -99, "error": 9}]}
{"reactant": "C[C@]1(F)C[C@@H](P)N1O", "reactions_kj_mol": [{"product": "C=C(C)F.O/N=C/P", "barrier": 233, "reaction_energy": 66, "error": 9, "type": "retro-[2+2] cycloaddition"}, {"product": "CC1(F)CC(P)=N1.O", "barrier": 275, "reaction_energy": -81, "error": 2, "type": "loss of water"}, {"product": "CC(F)(/C=C/P)NO", "barrier": 287, "reaction_energy": -4, "error": 2}]}
{"reactant": "CSC(C)NN.S=C/C(Br)=C\\Cl", "reactions_kj_mol": [{"product": "CS[C@H](C)N(N)[C@@H](Cl)[C@@H](Br)C=S", "barrier": 150, "reaction_energy": -109, "error": 4, "type": "addition"}]}